Easiest reactions found, calculated (gas phase, electronic energies; reactants and products apart; closed-shell steps only; machine-learned potential)

CCC1=COC1(C)N(Br)C#N

| product | barrier (kcal/mol) | reaction energy (kcal/mol) | kind |
|---|---|---|---|
| CC/C(C=O)=C(/C)N(Br)C#N | 19.5 ± 0.8 | -18.6 ± 0.8 | ring opening |
| CC/C(C=O)=C(\C)N(Br)C#N | 34.9 ± 0.8 | -19.2 ± 0.8 | ring opening |
| CCC1=C(C)OC1N=C=NBr | 38.3 ± 0.8 | 0.6 ± 0.8 | [3,3] sigmatropic shift |
| C=C1OC=C1CC.N=C=NBr | 52.7 ± 0.8 | 28.5 ± 0.8 |  |
| C#CCC.CC(=O)N(Br)C#N | 66.8 ± 0.8 | 5.1 ± 0.8 | retro-[2+2] cycloaddition |

CN(C)/C=C/C#N.CP(C)C

| product | barrier (kcal/mol) | reaction energy (kcal/mol) | kind |
|---|---|---|---|
| CN(C)C(C=C=N)CP(C)C | 81.8 ± 0.8 | 13.6 ± 0.8 | addition |

COSC(C)(N)O

| product | barrier (kcal/mol) | reaction energy (kcal/mol) | kind |
|---|---|---|---|
| CC(N)=O.COS | 29.8 ± 0.5 | 1.2 ± 0.5 |  |
| COSC(C)=O.N | 41.6 ± 0.5 | 1.4 ± 0.5 | loss of ammonia |
| COSC(C)=N.O | 51.9 ± 0.5 | 7.3 ± 0.5 | loss of water |

C=C1PC=C1Br.CNC(O)[SiH3]

| product | barrier (kcal/mol) | reaction energy (kcal/mol) | kind |
|---|---|---|---|
| C=C1PC[C@@]1(Br)N(C)[C@@H](O)[SiH3] | 45.5 ± 0.8 | -23.0 ± 0.8 | addition |
| CNC([SiH3])OCC1=C(Br)CP1 | 59.7 ± 0.8 | -16.9 ± 0.8 | addition |

BC.C=C(C)C=C=O

| product | barrier (kcal/mol) | reaction energy (kcal/mol) | kind |
|---|---|---|---|
| C=C(C)/C=C\OBC | 7.4 ± 0.6 | -56.6 ± 0.6 | addition |
| C=C(C)/C=C/OBC | 8.7 ± 0.6 | -57.9 ± 0.6 | addition |
| BO/C(C)=C\C(=C)C | 19.8 ± 0.6 | -47.0 ± 0.6 |  |
| C[BH2-]/[O+]=C1/C=C(C)C1 | 22.9 ± 0.6 | -13.9 ± 0.6 |  |
| C[BH2-]/[O+]=C1\C=C(C)C1 | 24.8 ± 0.6 | -13.9 ± 0.6 |  |
| BCC(=O)C=C(C)C | 44.7 ± 0.6 | -27.1 ± 0.6 | addition |

CC(=O)O.CN(C)/C=C/S(C)=O

| product | barrier (kcal/mol) | reaction energy (kcal/mol) | kind |
|---|---|---|---|
| [CH2-][S+](/C=C/N(C)C)OC(C)(O)O | 44.0 ± 0.8 | 31.6 ± 0.8 | addition |

C=CC(=C)OC.CC(=O)OC=C=O

| product | barrier (kcal/mol) | reaction energy (kcal/mol) | kind |
|---|---|---|---|
| C=C[C@@]1(OC)CC(=O)[C@H]1OC(C)=O | 10.2 ± 0.5 | -27.7 ± 0.5 | [2+2] cycloaddition |
| C=CC(C=O)(CC(C)=O)OC.[C-]#[O+] | 40.5 ± 0.5 | -22.6 ± 0.5 |  |
| C=C(OC)C(C)OC#COC(C)=O | 49.8 ± 0.6 | 21.5 ± 0.6 | addition |

O=C=Cc1ccccc1.S

| product | barrier (kcal/mol) | reaction energy (kcal/mol) | kind |
|---|---|---|---|
| O=C(S)Cc1ccccc1 | 34.5 ± 0.7 | -28.1 ± 0.7 | addition |
| O/C(S)=C\c1ccccc1 | 35.5 ± 0.7 | -13.9 ± 0.7 | addition |
| O=CC(S)c1ccccc1 | 42.3 ± 2.1 | -16.5 ± 0.7 | addition |
| O=C=C[C@H]1C=C[C@H](S)C=C1 | 56.4 ± 0.8 | 19.7 ± 0.7 | addition |
| O=C=CC1=CC(S)CC=C1 | 56.4 ± 2.1 | 12.2 ± 0.7 | addition |
| O=C=CC1=CCC(S)C=C1 | 62.0 ± 2.1 | 12.5 ± 0.7 | addition |